Loss of carbon monoxide, calculated barrier and reaction energy (gas phase, electronic energies; products apart; closed-shell steps only)

(barrier, reaction energy; kcal/mol)
- CCC[C@H]1CC[C@H](N)C(=O)C1 → CCC[C@H]1CC[C@H](N)C1.[C-]#[O+]: 99.5 ± 2.2, +13.0 ± 0.8
- CCOC(=O)[SiH2]/C(Cl)=N/O → CCO[SiH2]/C(Cl)=N/O.[C-]#[O+]: 30.2 ± 0.7, -14.0 ± 0.7
- O=C(Cl)C(=O)OC1C=N1 → O=C(Cl)OC1C=N1.[C-]#[O+]: 44.1 ± 0.7, +1.7 ± 0.6
- COC1CSCOC1=O → COC1CSCO1.[C-]#[O+]: 84.1 ± 0.6, +9.2 ± 0.6
- CC(=O)OC1(C)CCC=C1C → COC1(C)CCC=C1C.[C-]#[O+]: 110.5 ± 0.5, +28.4 ± 0.4
- NC1=NC(C(=O)Br)CC1 → NC1=NC(Br)CC1.[C-]#[O+]: 43.0 ± 0.7, +7.9 ± 0.6
- O=CC1(Cl)CCCCC1 → ClC1CCCCC1.[C-]#[O+]: 80.6 ± 0.6, 0.0 ± 0.6
- CC1(C)[C@@H](C(=O)F)[C@H]1F → CC1(C)[C@@H](F)[C@H]1F.[C-]#[O+]: 101.5 ± 0.6, +25.0 ± 0.6